Calculated reaction path (electronic energies, gas phase; ±3 kJ/mol)

C#CCCCC(Cl)C#N → C#CCC/C=C\C#N.Cl (loss of hydrogen chloride)

17
reactant, positions in Å
C 0.1 -0.7 -0.5
C 0.7 0.5 0.3
C 1.4 1.5 -0.7
Cl 2.9 0.8 -1.4
C -0.5 -1.7 0.5
C -1.6 -1.1 1.2
C -2.5 -0.6 1.9
C 0.5 2.0 -1.7
N -0.2 2.4 -2.5
H 0.9 -1.2 -1.1
H -0.6 -0.4 -1.2
H -0.1 1.0 0.8
H 1.5 0.1 1.0
H 1.8 2.3 -0.1
H 0.2 -2.1 1.2
H -0.9 -2.6 -0.1
H -3.3 -0.2 2.4

17
transition state, 261 kJ/mol above the reactant
C -0.6 -0.4 -0.6
C 0.2 0.8 -0.0
C 1.0 1.6 -0.8
Cl 3.1 0.5 0.0
C -0.7 -1.6 0.4
C -1.3 -1.2 1.6
C -1.8 -0.8 2.7
C 1.2 1.4 -2.2
N 1.3 1.2 -3.4
H -0.1 -0.7 -1.5
H -1.6 -0.0 -0.9
H -0.2 1.2 0.9
H 1.3 0.3 0.3
H 1.4 2.5 -0.4
H 0.3 -2.0 0.6
H -1.3 -2.3 -0.1
H -2.3 -0.5 3.6

17
product, 40 kJ/mol relative to the reactant
C -0.8 -0.3 -0.7
C -0.1 1.0 -0.2
C 0.7 1.7 -0.9
Cl 3.2 -0.6 0.8
C -0.6 -1.4 0.3
C -1.2 -1.1 1.6
C -1.7 -0.8 2.7
C 1.1 1.4 -2.3
N 1.3 1.1 -3.4
H -0.4 -0.6 -1.6
H -1.9 -0.1 -0.8
H -0.3 1.3 0.8
H 2.4 0.3 0.2
H 1.1 2.7 -0.5
H 0.5 -1.7 0.4
H -1.1 -2.3 -0.1
H -2.1 -0.6 3.6

Bond lengths, start to saddle to product (Å; atoms in order): C2–H13 1.09, 1.25, 2.66; C3–Cl4 1.79, 2.56, 3.81; Cl4–H13 2.87, 1.82, 1.28